Loss of bromide, calculated barrier and reaction energy (gas phase, no zero-point energy; products in contact; closed-shell steps only; machine-learned potential)

barrier, reaction energy in kcal/mol
CCN(Br)C1(C)CCC1=O | C/C=[NH+]\C1(C)CCC1=O.[Br-] | 49 ± 2 | -18 ± 1
C#CC(Br)(CC)C(CN)CN | C#C/C(CC)=C(\CN)C[NH3+].[Br-] | 57 ± 1 | -5 ± 1
NC(S)CCBr | C=CC([NH3+])S.[Br-] | 61 ± 1 | +14 ± 1
CC(N)C(C)(C)N(C)CBr | C=NC(C)(C)C(C)[NH2+]C.[Br-] | 76 ± 1 | +4 ± 1